Calculated reaction path (gas phase, no zero-point energy; ±0.4 kcal/mol)

OCC[BH-]1C[SH+]1 → B1CS1.CCO (loss of ethanol)

Start (Å)
B -0.67 0.70 0.47
C -1.94 -0.19 0.58
C 0.56 0.28 -0.44
C 1.67 -0.30 0.43
O 2.85 -0.62 -0.31
S -2.45 1.10 -0.66
H -0.57 1.61 1.23
H -2.61 -0.09 1.43
H -2.00 -1.17 0.12
H 0.97 1.14 -0.98
H 0.27 -0.47 -1.18
H 1.31 -1.18 0.97
H 1.99 0.44 1.17
H 2.60 -1.24 -1.00
H -2.06 0.43 -1.74

Saddle point (Å), 34.6 kcal/mol above the start
B -0.86 0.78 0.39
C -1.92 -0.32 0.63
C 0.42 0.26 -0.75
C 1.46 -0.17 0.30
O 2.64 -0.64 -0.33
S -2.57 0.95 -0.51
H -0.46 1.64 1.11
H -2.43 -0.31 1.58
H -1.84 -1.31 0.19
H 0.90 0.99 -1.40
H 0.12 -0.61 -1.34
H 1.03 -0.92 0.96
H 1.76 0.68 0.90
H 2.46 -1.49 -0.72
H -0.76 0.90 -0.92

Product (Å), +7.8 kcal/mol from the start
B -1.68 1.13 1.06
C -2.30 -0.28 1.11
C 0.94 0.15 -1.39
C 1.51 -0.12 -0.01
O 2.73 -0.85 -0.06
S -3.18 1.10 0.20
H -0.79 1.84 1.36
H -2.82 -0.62 1.99
H -1.95 -1.07 0.46
H 1.66 0.68 -2.00
H 0.69 -0.79 -1.89
H 0.78 -0.64 0.61
H 1.75 0.82 0.49
H 2.56 -1.66 -0.54
H 0.03 0.74 -1.33

Bond lengths, start to saddle to product (Å; atoms in order): B1-C3 1.59, 1.79, 3.71; S6-H15 1.34, 1.85, 3.57; C3-H15 2.93, 1.36, 1.09